Calculated reactions (gas phase, electronic energies; relative to separate molecules; closed-shell steps only; machine-learned potential, ±0.03 eV)

CC(=O)OC/C=C\N[N+](=O)[O-]

| product | barrier (eV) |
|---|---|
| CC(=O)OC/C=C\N=[N+](/[O-])O | 1.76 |
| CC(=O)OCC(C=N)ON=O | 2.02 |
| CC(=O)O/C=C\C=[NH+]/N([O-])O | 2.28 |
| CC(=O)OCC=C=N.O=NO | 2.78 |
| CC(=O)OC/C=C\O[N+](=N)[O-] | 2.93 |


CN.NC(=O)CC=O

| product | barrier (eV) |
|---|---|
| CNC(O)CC(N)=O | 0.89 |
| CNC(=O)CC=O.N | 1.91 |